Addition, calculated (electronic energies, gas phase; relative to separate molecules; closed-shell steps only)

(barrier, reaction energy; kcal/mol)
CCSCN=O.O=C=CCCCl → CCSC[NH+]([O-])C(C=C=O)CCl: 30.9 ± 2.2, -6.6 ± 0.8
C=C(S)CNC.CC(N)(N)N=S → C=C(S)CN(C)SNC(C)(N)N: 19.9 ± 0.8, -33.3 ± 0.8
C#CCSC.C=CCON=S → CSC=C=CCCCON=S: 30.7 ± 0.8, -29.4 ± 0.8
O=C1NCC1F.OC#C/C=C/O → O=C=C(/C=C/O)[C@@]1(O)NC[C@@H]1F: 10.5 ± 0.9, -30.8 ± 0.8
C/C=C/C(C)F.N#C[C@@H]1S[C@@H]1F → C/C(F)=C/[C@H](C)C(=N)[C@@H]1S[C@@H]1F: 38.9 ± 0.8, -11.7 ± 0.8
C=CCP(C)Br.CC1OCN1C → C[C@@H]1O[C@H]([C@@H](C)CP(C)Br)N1C: 89.6 ± 0.8, -31.6 ± 0.8
C=C1CCC1=S.O=C(O)C#CCl → C=C1CC=C1S/C(Cl)=C/C(=O)O: 28.7 ± 0.8, -38.7 ± 0.8
C=C(S)SC.CB/C=C(\N)O → CB/C=C(/O)NCC(S)SC: 57.5 ± 0.8, -15.2 ± 0.8
C1CO1.S=C/N=C\Br → BrC/N=C\SC1CO1: 47.7 ± 0.6, -19.6 ± 0.6
COC#CC#N.COCl → COC(=C=C=N)COCl: 86.1 ± 0.6, -13.4 ± 0.6
C#CC(S)CC.NC1(Cl)C=CC1 → C#C[C@@H](CC)S[C@H]1C[C@](N)(Cl)C1: 49.3 ± 0.8, -30.3 ± 0.8
CP1CCCO1.NSC=S → CP1OCC[C@@H]1[C@H](S)SN: 66.8 ± 0.7, -13.2 ± 0.7
CNC=C(N)N.CS/C=C1\CS1 → C/N=C/C(N)(N)[C@@H](SC)[C@@H]1CS1: 25.5 ± 0.8, -34.5 ± 0.8
C1=C(N2OO2)C1.C=C1NC1CCl → ClC[C@@H]1N=C1C[C@@H]1C[C@H]1N1OO1: 13.0 ± 0.8, -65.6 ± 0.8